Easiest reactions found, calculated (gas phase, electronic energies; products apart; closed-shell steps only; from a machine-learned potential)

**CCCBCC(C)=O**

| product | barrier (kcal/mol) | reaction energy (kcal/mol) | kind |
|---|---|---|---|
| CCC[BH-](C)CC#[O+] | 43.3 ± 0.6 | 22.9 ± 0.6 | [1,3] shift of a group |
| CCCB(C)C(C)=O | 51.1 ± 0.6 | -3.4 ± 0.6 |  |
| B=CC(C)=O.CCC | 58.6 ± 0.6 | 43.4 ± 0.6 |  |
| C=C(O)CBCCC | 67.3 ± 0.6 | 12.0 ± 0.6 | [1,3] hydrogen shift |

**CS(=O)CBS**

| product | barrier (kcal/mol) | reaction energy (kcal/mol) | kind |
|---|---|---|---|
| C[S+](O)CB[S-] | 32.0 ± 0.4 | 30.6 ± 0.4 | [1,5] hydrogen shift |
| C[S+](O)/C=[BH-]\S | 40.9 ± 0.4 | 14.5 ± 0.4 | [1,3] hydrogen shift |
| [CH2-][S+](O)CBS | 50.5 ± 0.4 | 29.7 ± 0.4 | [1,3] hydrogen shift |

**CC(=O)OBCCN**

| product | barrier (kcal/mol) | reaction energy (kcal/mol) | kind |
|---|---|---|---|
| CC(=O)O[BH2-]CC=[NH2+] | 24.8 ± 0.6 | 15.7 ± 0.6 | [1,3] hydrogen shift |
| CC=O.NCCB=O | 46.8 ± 0.6 | 8.4 ± 0.6 | loss of acetaldehyde |
| C=C=O.NCCBO | 67.6 ± 0.6 | 30.4 ± 0.6 | loss of ketene |
| C=C(O)OBCCN | 76.5 ± 0.6 | 18.6 ± 0.6 | [1,3] hydrogen shift |

**N#CCBCc1ccc(F)cc1**

| product | barrier (kcal/mol) | reaction energy (kcal/mol) | kind |
|---|---|---|---|
| C=C1[C@@H]2C=C(F)[C@H]3C(=N2)CB[C@@H]13 | 96.2 ± 0.8 | 52.6 ± 0.8 |  |

**CBCC#N**

| product | barrier (kcal/mol) | reaction energy (kcal/mol) | kind |
|---|---|---|---|
| C=C=NBC | 26.3 ± 0.3 | 1.3 ± 0.3 | [1,3] shift of a group |
| C[B-]12CC1=[NH+]2 | 76.8 ± 0.4 | 31.9 ± 0.4 |  |
| CBC=C=N | 77.7 ± 0.4 | 14.7 ± 0.3 |  |

**COC(=O)BCCCl**

| product | barrier (kcal/mol) | reaction energy (kcal/mol) | kind |
|---|---|---|---|
| COBCCCl.[C-]#[O+] | 11.6 ± 0.6 | -21.2 ± 0.6 | loss of carbon monoxide |
| C=C.COC(=O)BCl | 17.1 ± 0.6 | 3.1 ± 0.6 | loss of ethylene |
| C=CBC(=O)OC.Cl | 55.0 ± 0.6 | 16.7 ± 0.6 | loss of hydrogen chloride |
| COC1OB1CCCl | 60.0 ± 0.6 | 0.0 ± 0.6 |  |

**FCBC1CO1**

| product | barrier (kcal/mol) | reaction energy (kcal/mol) | kind |
|---|---|---|---|
| FC[BH-]1C=[O+]C1 | 25.4 ± 0.4 | 9.5 ± 0.4 | [1,2] shift of a group |

**CP(C)BCB(O)O**

| product | barrier (kcal/mol) | reaction energy (kcal/mol) | kind |
|---|---|---|---|
| CBP(C)C.O=BO | 68.4 ± 0.6 | 28.3 ± 0.6 |  |
| CB(O)OBP(C)C | 77.0 ± 0.6 | -22.2 ± 0.6 |  |
| C.CP1BCB(O)O1 | 81.9 ± 0.6 | 5.3 ± 0.6 | loss of methane |
| CBP(C)CB(O)O | 81.9 ± 0.6 | 2.8 ± 0.6 |  |